Calculated relative energies of isomers, eV (gas phase, no zero-point energy; best shapes found; ±0.03 eV)

C[C@@]1(O)[C@@H]2CS[C@@]1(Br)CS2 < C=C[C@@](C)(O)[C@]1(Br)CSS1 < C=CC(C)(O)C1(Br)CS1=S
0.00, 1.36, 2.06

CO[C@@]1(C)N=CS[C@H]1C < C=CC(C)(NC=S)OC < COC(C)/C(C)=N/C=S < [C-]#[N+][C@](C)(OC)[C@H](C)S < C=CC(C)(/N=C\S)OC < CO[C@@]1(C)N[C]S[C@H]1C
0.00, 0.77, 0.81, 1.03, 1.08, 1.22

CS[C@@H]1CCCO[C@H]1C < CCC(CCC=O)SC < C=CC[C@@H](SC)[C@H](C)O < C/C=C(/CCCO)SC < C=CC(CCCO)SC
0.00, 0.21, 0.55, 0.59, 0.69

NC1=CCC1C=O < NC1=CC/C1=C/O < C=CC(N)=C=CO
0.00, 0.38, 0.65

O=C(S)C(F)CO < OCC(F)C(O)=S < OC/C(F)=C(\O)S
0.00, 0.14, 0.83

C/C(O)=C(\Cl)N=C=O < CC(O)(C#N)C(=O)Cl < Cc1oc(=N)oc1Cl < C/C(O)=C(\Cl)OC#N
0.00, 0.04, 0.56, 1.51